Computed reactions, easiest found (gas phase, electronic energies; products apart)

Reactions of N/C(=N/CC(=O)Cl)NSS

| product | reaction energy (eV) | barrier (eV) | kind |
|---|---|---|---|
| N=C(NCC(=O)Cl)NSS | -0.10 ± 0.03 | 1.94 ± 0.03 | [1,3] hydrogen shift |
| Cl.N/C(=N/C=C=O)NSS | 1.32 ± 0.03 | 2.05 ± 0.03 | loss of hydrogen chloride |
| N[C@]1(NSS)N=C[C@H](Cl)O1 | 0.36 ± 0.03 | 2.30 ± 0.03 |  |

* * *

Reactions of CCC(O)CC1=CNC1

| product | reaction energy (eV) | barrier (eV) | kind |
|---|---|---|---|
| C=C(C=N)CC(O)CC | -0.75 ± 0.03 | 1.30 ± 0.03 | ring opening |

* * *

Reactions of CC#COC1OC1(C)C

| product | reaction energy (eV) | barrier (eV) | kind |
|---|---|---|---|
| CC(=C=O)C(C)(C)C=O | -2.26 ± 0.02 | 1.58 ± 0.02 |  |
| CC(=C=O)OC=C(C)C | -1.14 ± 0.02 | 2.04 ± 0.02 |  |
| C=C(C)C(O)OC#CC | -0.46 ± 0.02 | 2.37 ± 0.02 |  |
| CC#COC(=O)C(C)C | -1.45 ± 0.02 | 2.42 ± 0.02 |  |
| CC#COC(C)(C)C=O | -0.73 ± 0.02 | 2.83 ± 0.02 |  |